Computed reactions, easiest found (gas phase, no zero-point energy; products apart; closed-shell steps only)

**C=C1CC2=C1NCC2**
* C=C=C1NCCC1=C, Ea = 38.0 ± 0.6 kcal/mol, energy change -9.0 ± 0.6 kcal/mol  (ring opening)
* C=C1CC2CC=[NH+][C-]12, Ea = 61.6 ± 0.6 kcal/mol, energy change 22.5 ± 0.6 kcal/mol  (hydrogen shift)
* CC1=C2NCC=C2C1, Ea = 62.5 ± 0.6 kcal/mol, energy change -0.9 ± 0.6 kcal/mol  ([1,5] hydrogen shift)
* C[C@@]12C[C@@]13CCN=C32, Ea = 66.6 ± 0.6 kcal/mol, energy change 28.6 ± 0.6 kcal/mol
* CC1=CC2=C1NCC2, Ea = 83.2 ± 0.6 kcal/mol, energy change 32.6 ± 0.6 kcal/mol  ([1,3] hydrogen shift)


**PCCCCCCCl**
* C=CCCCCP.Cl, Ea = 61.1 ± 0.6 kcal/mol, energy change 19.1 ± 0.6 kcal/mol  (loss of hydrogen chloride)
* Cl.PCCC1CCC1, Ea = 84.2 ± 0.6 kcal/mol, energy change 22.7 ± 0.6 kcal/mol  (loss of hydrogen chloride)
* C=P.CCCCCCl, Ea = 89.2 ± 2.1 kcal/mol, energy change 24.1 ± 0.6 kcal/mol
* C=CCCP.CCCl, Ea = 116.9 ± 0.6 kcal/mol, energy change 23.4 ± 0.6 kcal/mol


**C/N=C\SSC**
* C=S.CNC=S, Ea = 50.0 ± 0.4 kcal/mol, energy change 20.3 ± 0.4 kcal/mol
* C=NC=S.CS, Ea = 56.7 ± 0.5 kcal/mol, energy change 27.6 ± 0.4 kcal/mol  (loss of methanethiol)
* C/N=C\S.C=S, Ea = 75.7 ± 0.5 kcal/mol, energy change 31.9 ± 0.4 kcal/mol